[1,3] shift of a group, calculated barrier (gas phase, no zero-point energy; closed-shell steps only)

barrier in kcal/mol
FC(=C=S)C1(NS)CO1 | FC1=C(NS)COC1=S | 18.9 ± 0.7
CC1=C(F)O[C@@H](C)[C@@H]1[C@@H](C)F | C[C@@H](F)[C@H]1[C@H](C)[C@@]1(C)C(=O)F | 50.2 ± 2.1
CCOC(=S)N(C)C | CCSC(=O)N(C)C | 50.9 ± 0.6
C#CC(=O)C1CC1 | C#CC1=CCCO1 | 54.8 ± 0.3
CC#CSC(Cl)(OC)OC | COC(Cl)(OC)C(C)=C=S | 48.9 ± 0.7
COC(=O)C1CC1 | COC1=CCCO1 | 64.8 ± 2.0